Easiest reactions found, calculated (gas phase, no zero-point energy; products apart)

Start: CON/C=C(/C)C(C#N)CO

| product | barrier (kcal/mol) | reaction energy (kcal/mol) |
|---|---|---|
| C=O.C[C@@H](C=N)[C@H](C#N)CO | 28.0 ± 0.8 | -25.2 ± 0.8 |

Start: CC=C=C(CN)CCC

| product | barrier (kcal/mol) | reaction energy (kcal/mol) |
|---|---|---|
| C=N.CCC#CCCC | 50.6 ± 0.6 | +22.5 ± 0.6 |

Start: CB1COC1=S

| product | barrier (kcal/mol) | reaction energy (kcal/mol) |
|---|---|---|
| C[B-]1(C#[S+])CO1 | 12.8 ± 0.4 | +3.2 ± 0.4 |
| C[BH-](C#[S+])C=O | 30.5 ± 0.4 | +9.8 ± 0.4 |
| CB1SC12CO2 | 36.4 ± 0.4 | -0.2 ± 0.4 |
| C[B-]1(C#[O+])CS1 | 37.3 ± 2.0 | -36.4 ± 0.4 |
| CB1CC(=O)S1 | 38.5 ± 0.4 | -48.8 ± 0.4 |
| C=BCOC=S | 51.0 ± 0.5 | +28.9 ± 0.4 |

Start: CNS/C(=C/S)C(C)Cl

| product | barrier (kcal/mol) | reaction energy (kcal/mol) |
|---|---|---|
| C/C=C(/C=S)SNC.Cl | 26.1 ± 0.6 | +13.8 ± 0.6 |
| C/C=C(\C=S)SNC.Cl | 28.3 ± 0.6 | +13.6 ± 0.6 |
| C=N.CC(Cl)C(=S)CS | 36.4 ± 0.6 | +9.6 ± 0.6 |

Start: CC1=C2N[C@@H](S)C(=O)[C@@]2(O)C1

| product | barrier (kcal/mol) | reaction energy (kcal/mol) |
|---|---|---|
| C=C(C)C1=C(O)C(=O)C(S)N1 | 31.0 ± 0.8 | -34.7 ± 0.8 |

Start: CCC1(N)OC(=S)O1

| product | barrier (kcal/mol) | reaction energy (kcal/mol) |
|---|---|---|
| CCC(N)=O.O=C=S | 12.5 ± 0.6 | -29.7 ± 0.6 |